[R]C=C=O with boron trifluoride: calculated barriers for 8 substituents R (gas phase, no zero-point energy; relative to separate molecules; lowest routes found; machine-learned potential, ±0.7 kcal/mol)

R = mercapto: FB(F)F.O=C=CS → O=C(F)C(S)B(F)F

barrier, kcal/mol
FB(F)F.O=C=CCCl → O=C(F)C(CCl)B(F)F: 15.9
FB(F)F.O=C=CS → O=C(F)C(S)B(F)F: 17.0
CC#CC=C=O.FB(F)F → CC#CC(B(F)F)C(=O)F: 18.8
FB(F)F.O=C=CC(F)(F)F → O=C(F)C(B(F)F)C(F)(F)F: 19.6
C=CC=C=O.FB(F)F → C=CC(B(F)F)C(=O)F: 20.0
COC(=O)C=C=O.FB(F)F → COC(=O)C(B(F)F)C(=O)F: 22.3
CS(=O)(=O)C=C=O.FB(F)F → CS(=O)(=O)C(B(F)F)C(=O)F: 23.6
FB(F)F.O=C=CC(=O)O → O=C(O)C(B(F)F)C(=O)F: 23.6